Computed barriers for different R in [R]c1ccccn1 with methanethiol (addition) (electronic energies, gas phase; relative to separate molecules; lowest routes found; ±0.8 kcal/mol)

R = hydroxy: CS.Oc1ccccn1 → CSC1(O)C=CCC=N1

R,barrier / kcal/mol,reaction energy / kcal/mol
ethyl,41.1,10.9
carbamoyl,43.7,12.7
methylthio,43.9,12.3
hydroxy,44.7,16.4
2-furyl,45.3,14.2